Substituent effects on [R]C1=CC1 with 2-methoxybutadiene ([4+2] cycloaddition), calculated (electronic energies, gas phase; relative to separate molecules; lowest routes found; ±2 kJ/mol)

R = fluoro: C=CC(=C)OC.FC1=CC1 → COC1=CC[C@H]2C[C@@]2(F)C1

R,barrier / kJ/mol,reaction energy / kJ/mol
fluoromethyl,64,-301
fluoro,63,-322
cyclopropyl,79,-282
chloromethyl,74,-302
oxiranyl,74,-297
cyclobutyl,73,-288
vinyl,79,-274
formyl,50,-297